Loss of methylamine: 6 computed examples (gas phase, electronic energies; closed-shell steps only)

barrier in kcal/mol
- CCCSC(=N)CN → CCCSC#N.CN: 84.4 ± 2.1
- CNC(O)C(C)C → CC(C)=CO.CN: 74.2 ± 0.5
- CNP1CCSCO1 → C1=POCSC1.CN: 59.6 ± 0.6
- CCC1(CN)NN1 → CCC1=NN1.CN: 111.8 ± 0.5
- CCCCOCN → CCCC=O.CN: 69.5 ± 0.5
- CNC(O)C(C)C → CC(C)C=O.CN: 38.5 ± 0.5